Computed reactant, transition state and product (gas phase, no zero-point energy; from a machine-learned potential, ±1.2 kcal/mol)

CN/C=N\N → C[NH2+][N-]C=N ([1,4] shift of a group)

12
reactant, positions in Å
C -0.57 0.55 1.22
N 0.24 0.96 0.06
C 1.10 -0.02 -0.47
N 0.72 -1.09 -1.05
N -0.66 -1.28 -1.13
H -1.25 1.36 1.47
H -1.15 -0.33 0.96
H 0.04 0.31 2.09
H 0.76 1.80 0.27
H 2.17 0.16 -0.44
H -0.83 -1.89 -1.92
H -1.14 -0.39 -1.27

12
transition state, 62.3 kcal/mol above the reactant
C -1.17 -0.07 1.38
N 0.40 1.30 -0.43
C 1.34 0.40 -0.57
N 1.04 -0.86 -0.98
N -0.27 -1.00 -1.10
H -1.30 0.96 1.65
H -2.04 -0.65 1.11
H -0.29 -0.60 1.71
H 0.78 2.15 -0.02
H 2.38 0.55 -0.34
H -0.58 -1.87 -1.48
H -0.85 -0.16 -1.13

12
product, +12.8 kcal/mol relative to the reactant
C -0.93 -1.05 0.83
N 0.21 1.77 -0.46
C 1.21 0.92 -0.39
N 1.05 -0.41 -0.39
N -0.39 -0.62 -0.47
H -0.78 -0.24 1.53
H -2.00 -1.27 0.72
H -0.39 -1.93 1.15
H 0.53 2.72 -0.47
H 2.25 1.22 -0.33
H -0.57 -1.30 -1.19
H -0.77 0.33 -0.72

Changing bonds at start, saddle and product (Å; atoms numbered as listed): C1–N2 1.47, 2.76, 3.30; C1–N5 2.98, 2.80, 1.47